Computed reactions and their energies (gas phase, no zero-point energy; reactants and products apart; closed-shell steps only; machine-learned potential)

Start: N=C(/N=N\F)/N=N/Br

| product | reaction energy (kcal/mol) |
|---|---|
| N#N.N=C(F)/N=N/Br | -83.3 ± 0.6 |

Start: COC(F)(C=S)C(C)(C)CS

| product | reaction energy (kcal/mol) |
|---|---|
| CO[C@]1(F)[C@H](S)SCC1(C)C | -20.7 ± 0.8 |
| CC(C)=CS.CO/C(F)=C\S | 24.0 ± 0.8 |
| COC1(F)CSSCC1(C)C | -29.0 ± 0.8 |
| C=C(C)CS.CO/C(F)=C\S | 26.0 ± 0.8 |
| C=O.CC(C)(CS)/C(F)=C\S | 18.6 ± 0.8 |
| COC(=C=S)C(C)(C)CS.F | 19.9 ± 0.8 |
| CC(C)(CS)C(F)=C=S.CO | 29.7 ± 0.8 |
| CC(C)(CS)C(=O)C=S.CF | 10.4 ± 0.8 |
| C=S.COC(F)(C=S)C(C)C | 26.1 ± 0.8 |

Start: CC1=C=CP/C(=N\N)C1

| product | reaction energy (kcal/mol) |
|---|---|
| CC1=CC=P/C(=N\N)C1 | -37.1 ± 0.6 |
| CC1=C=CPC(NN)=C1 | 11.0 ± 0.6 |

Start: CC1(F)CNP1.O=C(S)C(=O)Cl

| product | reaction energy (kcal/mol) |
|---|---|
| CC1(F)C[NH+](C([O-])(Cl)C(=O)S)P1 | -8.0 ± 0.8 |
| CC1(F)CNP1Cl.O=CC(=O)S | -21.2 ± 0.9 |

Start: CCC1=C[C@H]2CO[C@@H]1[C@@H]2C

| product | reaction energy (kcal/mol) |
|---|---|
| C=O.CCC1=CC(C)C=C1 | 16.1 ± 0.4 |

Start: C=CC1(C#N)CN1

| product | reaction energy (kcal/mol) |
|---|---|
| C=C[C-](C#N)[NH+]=C | 7.1 ± 0.6 |
| C/C=C(/C#N)C=N | -21.1 ± 0.5 |
| C=CC1=NC1.[C-]#[NH+] | 44.6 ± 0.5 |

Start: CNCSC(C)S

| product | reaction energy (kcal/mol) |
|---|---|
| C=NC.CC(S)S | 20.7 ± 0.5 |
| CC=S.CNCS | 21.4 ± 0.5 |
| C=CSCNC.S | 23.0 ± 0.5 |
| CNCC(C)SS | -6.2 ± 0.5 |

Start: C=C(C)/C([SiH3])=C\C

| product | reaction energy (kcal/mol) |
|---|---|
| CC1=C([SiH3])C(C)C1 | 4.1 ± 0.5 |